Isomers by computed energy, eV (electronic energies, gas phase; best shapes found)

| isomer | energy |
|---|---|
| BOC#C/C(C)=C\C=C/N | 0.00 |
| BOC#C/C(C)=C/C=C/N | 0.10 ± 0.03 |
| BOC#C[C@]1(C)C=C[C@H]1N | 0.83 ± 0.03 |
| BOC#C[C@]1(C)C[C@H]2N[C@H]21 | 1.31 ± 0.03 |

| isomer | energy |
|---|---|
| C[C@H]1C=NC[C@@]1(C)COCl | 0.00 |
| CC1=C(COCl)CCNC1 | 0.22 ± 0.03 |
| C=C1CNCC1(C)COCl | 0.45 ± 0.03 |
| C=NC/C(C)=C(\C)COCl | 1.02 ± 0.03 |
| C=C(COCl)C1(C)CN1C | 1.61 ± 0.03 |
| C=[NH+][CH-]/C(C)=C(\C)COCl | 1.93 ± 0.03 |

| isomer | energy |
|---|---|
| C=C(OC(C)N)C(C)=P | 0.00 |
| C[C@H]1N[C@](C)([C@H]2CP2)O1 | 0.14 ± 0.03 |
| C/C(OC(C)N)=C1\CP1 | 0.18 ± 0.03 |
| C[C@H](N)O[C@@]1(C)[C@@H]2CP21 | 0.19 ± 0.03 |
| C[C@H](N)O[C@]1(C)[C@H]2CP21 | 0.24 ± 0.03 |

| isomer | energy |
|---|---|
| CC1CC(=N)CCC1=O | 0.00 |
| CC1CC(N)=CCC1=O | 0.06 ± 0.03 |
| CC1(C)C(=O)CC=C1N | 0.08 ± 0.03 |
| CC1=C(O)CCC(=N)C1 | 0.37 ± 0.03 |
| C[C@]12C[C@@]1(N)CCC2=O | 0.46 ± 0.03 |
| C[C@]12C[C@@]1(N)CC=C2O | 1.09 ± 0.03 |
| CCC(=O)C1(C)CC1=N | 1.64 ± 0.03 |

| isomer | energy |
|---|---|
| CCC(C)(C)Oc1cccs1 | 0.00 |
| C=C=CC(=S)OC(C)(C)CC | 1.44 ± 0.03 |
| C#CCC(=S)OC(C)(C)CC | 1.59 ± 0.03 |

| isomer | energy |
|---|---|
| CC[C@@H](C)[C@H](Cl)CNC=O | 0.00 |
| CC[C@]1(C)OCNC[C@H]1Cl | 0.56 ± 0.03 |
| CCC1(C)OC[NH2+]C[C-]1Cl | 3.62 ± 0.03 |

| isomer | energy |
|---|---|
| C=CC#CCCC=O | 0.00 |
| C=C=C=CCCC=O | 0.45 ± 0.01 |
| C=COC1=CCC1=C | 0.51 ± 0.01 |
| C=C=C(C=C)OC=C | 0.82 ± 0.01 |
| C#C/C(=C\C)OC=C | 0.82 ± 0.01 |

| isomer | energy |
|---|---|
| C/C=C/C(=N)N | 0.00 |
| C/C=C\C(=N)N | 0.11 ± 0.02 |
| CC=C=C(N)N | 1.14 ± 0.02 |
| CC#CC(N)N | 1.32 ± 0.02 |
| CC=C=C([NH-])[NH3+] | 2.98 ± 0.02 |
| CC1[C-]=C(N)[NH2+]1 | 3.63 ± 0.02 |

| isomer | energy |
|---|---|
| C=NC(=C)/C=C(\O)S | 0.00 |
| C=NC(=C)/C=C(/O)S | 0.23 ± 0.02 |
| C=NC1=CC(O)(S)C1 | 0.58 ± 0.02 |
| C=[N+]=C1CC(O)([S-])C1 | 2.27 ± 0.09 |

| isomer | energy |
|---|---|
| CN1CBN[C@H](F)[C@]1(C)N | 0.00 |
| CNCBNC(F)C(C)=N | 0.59 ± 0.03 |
| C[NH+]1CBN[C-](F)C1(C)N | 2.33 ± 0.03 |
| CN1CBN[C-](F)C1(C)[NH3+] | 2.93 ± 0.03 |